Calculated start, saddle point and product (gas phase, electronic energies; machine-learned potential, ±0.03 eV)

C=[N+]([O-])[O-].N=CCB(O)O → C[N+](=O)[O-].N=CCB([O-])O (hydrogen transfer between molecules)

Start (Å)
C -0.098 -0.288 2.953
C 0.961 -0.515 1.931
N -0.549 -1.125 3.807
B 0.477 -0.247 0.429
O 0.881 -1.106 -0.520
O -0.295 0.865 0.246
H -0.552 0.703 2.954
H 1.766 0.208 2.111
H 1.383 -1.516 2.031
H -0.052 -2.011 3.694
H 0.627 -0.886 -1.462
H -0.575 1.007 -0.679
C -1.312 1.073 -2.630
N -0.123 0.703 -3.105
O 0.669 1.528 -3.631
O 0.239 -0.538 -2.984
H -1.612 2.089 -2.819
H -1.983 0.284 -2.344

Saddle point (Å), 0.40 eV above the start
C -0.188 -0.277 2.948
C 0.900 -0.507 1.962
N -0.637 -1.092 3.827
B 0.417 -0.253 0.440
O 0.823 -1.253 -0.435
O -0.266 0.837 0.137
H -0.676 0.695 2.886
H 1.679 0.244 2.138
H 1.342 -1.496 2.104
H -0.102 -1.961 3.768
H 0.586 -1.059 -1.353
H -0.652 0.983 -1.075
C -1.097 1.085 -2.321
N 0.007 0.728 -3.148
O 0.678 1.608 -3.692
O 0.318 -0.476 -3.220
H -1.415 2.090 -2.565
H -1.867 0.328 -2.421

Product (Å), 0.26 eV from the start
C -0.117 -0.333 3.050
C 0.985 -0.578 2.090
N -0.612 -1.145 3.911
B 0.502 -0.317 0.552
O 0.950 -1.354 -0.303
O -0.178 0.732 0.199
H -0.582 0.650 2.980
H 1.766 0.171 2.265
H 1.417 -1.569 2.246
H -0.092 -2.024 3.855
H 0.684 -1.141 -1.203
H -0.820 1.045 -1.370
C -1.201 1.185 -2.417
N -0.087 0.835 -3.315
O 0.485 1.732 -3.926
O 0.236 -0.346 -3.379
H -1.486 2.207 -2.636
H -1.999 0.477 -2.618

Bond lengths, start to saddle to product (Å; atoms in order): O6–H12 0.98, 1.28, 1.72; H12–C13 2.09, 1.33, 1.12